Calculated relative energies of isomers, kcal/mol (electronic energies, gas phase; best shapes found; from a machine-learned potential, ±0.5 kcal/mol)

| isomer | energy |
|---|---|
| CCC1CNCO1 | 0.0 |
| CNCC(C)C=O | 3.7 |
| C/C=C\OCNC | 19.9 |